[4+2] cycloaddition, calculated barrier (gas phase, electronic energies; relative to separate molecules; machine-learned potential, ±4 kJ/mol)

(barrier; kJ/mol)
C=COC.CP(C)c1ccccn1 | CO[C@@H]1C[C@]2(P(C)C)C=C[C@H]1C=N2 | 133
C=CC(=C)C.c1ccncc1 | C=C[C@@]1(C)C[C@@H]2C=C[C@H]1C=N2 | 138
c1c[nH]cn1.c1ccncc1 | C1=C[C@@H]2N=C[C@H]1[C@H]1N=CN[C@H]12 | 163
C=[N+]=[N-].COCc1ccccn1 | C=[N+]1[N-][C@@]2(COC)C=C[C@@H]1C=N2 | 185
c1ccc(C2CC2)nc1.c1ccoc1 | C1=C[C@@H]2[C@H]3C=C[C@](C4CC4)(N=C3)[C@@H]2O1 | 164
C=C/C=C\OC.Cc1ccccn1 | CO/C=C\[C@@H]1C[C@@H]2C=C[C@H]1C(C)=N2 | 119